[4+2] cycloaddition, calculated barrier and reaction energy (electronic energies, gas phase; relative to separate molecules; closed-shell steps only; ±0.8 kcal/mol)

(barrier, reaction energy; kcal/mol)
C=C(F)C1=NC1.C=C/C=C/S → C=C(F)[C@]12CN1CC=C[C@H]2S: 15.4, -41.4
C/C=C(\Cl)Br.O=C1C(F)=C1F → C[C@H]1OC2=C(F)[C@]2(F)[C@]1(Cl)Br: 36.9, 3.9
C=CC(=C)F.OC1C=C1CBr → O[C@H]1[C@@H]2CC=C(F)C[C@]12CBr: 17.3, -67.5
C=C=C1CC1=N.CC1NC(=O)S1 → C=C1O[C@]2(NC3=C1C3)N[C@H](C)S2: 41.6, -1.0
C#CC=C(N)N.C1=NCSN=N1 → NC(N)=CC1=CN2N=CN1CS2: 34.4, -30.8
CC1=NCC1S.O=c1cc(O)so1 → C[C@]12OC3=C[C@@](O)(SO3)N1C[C@@H]2S: 58.6, 54.8